[1,5] hydrogen shift, calculated barrier and reaction energy (electronic energies, gas phase; closed-shell steps only; machine-learned potential)

(barrier, reaction energy; kcal/mol)
O=CC1=C(O)C(Cl)CS1>>O/C=C1/SCC(Cl)=C1O  72.5 ± 0.6  9.1 ± 0.6
C=C/C=N/C(C)C>>C/C=C/N=C(C)C  88.9 ± 0.5  -2.3 ± 0.5
CS(=O)/N=C\C=C/C(N)=O>>CS(=O)N=C=C/C=C(/N)O  40.7 ± 0.7  26.0 ± 0.7
C#C/N=C\C=C>>C=C=CN=C=C  57.3 ± 0.5  6.4 ± 0.5
N=N/C(=C/N)CN>>N=C/C(CN)=N/N  91.8 ± 0.5  -2.1 ± 0.5
COC/C=C/C=N\CF>>COCC/C=C\N=C\F  35.3 ± 0.6  -6.3 ± 0.6
C=C/C=N\N>>C/C=C\N=N  31.6 ± 0.3  2.3 ± 0.3
C=C/C=N\[N+](=O)[O-]>>C=C=C/N=[N+](/[O-])O  49.6 ± 0.5  25.0 ± 0.5
CC(C)(C)/N=C/C=C/CCl>>CC(C)(C)N/C=C\C=C\Cl  65.9 ± 0.7  1.6 ± 0.7
C=C/C=N\C=O>>C=C=C/N=C\O  41.4 ± 0.4  19.5 ± 0.4
CC/C=C/C=N\C=O>>CCC/C=C\N=C=O  29.7 ± 0.6  -15.0 ± 0.6
COC/C=C/C=N\CF>>COCC/C=C/N=C\F  70.8 ± 0.6  -6.7 ± 0.6
S/N=C\C=C\c1ccccc1>>S=N/C=C\Cc1ccccc1  34.3 ± 0.8  17.7 ± 2.1
CC(=O)O/N=C/C=C/C1CO1>>CC(=O)ON/C=C\C=C1\CO1  75.9 ± 0.8  15.9 ± 0.8
C/C=C/C=N/CCO>>C=C/C=C\NCCO  71.0 ± 0.6  6.1 ± 0.6